Lowest calculated barriers found (electronic energies, gas phase; relative to separate molecules; products apart, ions in contact; closed-shell steps only)

Reactions of C[C@]12[C@H](N)[C@H]1CCN2F
* CC1=NCCC1[C]N.F, ΔE -0.72 ± 0.03 eV   barrier 0.79 ± 0.03 eV  (loss of hydrogen fluoride)
* C[C@@]12N[C@@H](F)C[C@@H]1[C@H]2N, ΔE -1.96 ± 0.03 eV   barrier 2.53 ± 0.03 eV
* CC1(C=N)CCCN1F, ΔE -0.57 ± 0.03 eV   barrier 3.39 ± 0.03 eV

---

Reactions of NC(=O)CCC(Cl)Br
* N=C(O)CCC(Cl)Br, ΔE +0.52 ± 0.02 eV   barrier 2.00 ± 0.02 eV  ([1,3] hydrogen shift)
* Br.NC(=O)C/C=C\Cl, ΔE +0.80 ± 0.03 eV   barrier 2.41 ± 0.02 eV  (loss of hydrogen bromide)
* N/C(O)=C/CC(Cl)Br, ΔE +0.94 ± 0.02 eV   barrier 2.92 ± 0.02 eV  ([1,3] hydrogen shift)
* C=C(Cl)Br.C=C(N)O, ΔE +2.20 ± 0.02 eV   barrier 3.16 ± 0.02 eV
* CCC(Cl)Br.N=C=O, ΔE +0.69 ± 0.02 eV   barrier 3.75 ± 0.02 eV  (loss of isocyanic acid)

---

Reactions of CCC[C@]1(C#[S+])[BH2-][C@H]1C
* C/C=C(/CCC)C1=[S+][BH2-]1, ΔE -0.48 ± 0.03 eV   barrier 0.44 ± 0.03 eV
* BC=C.CCCC#CS, ΔE +1.67 ± 0.03 eV   barrier 1.89 ± 0.03 eV
* BC(=C=S)CCC.C=C, ΔE +0.70 ± 0.03 eV   barrier 2.57 ± 0.03 eV  (loss of ethylene)
* BC(C)C1=C(S)CCC1, ΔE -0.76 ± 0.03 eV   barrier 2.58 ± 0.03 eV

---

Reactions of C/N=C1\CC[C@]2(C)C[C@H]12
* CNC1=C2CC2(C)CC1, ΔE +1.63 ± 0.03 eV   barrier 3.13 ± 0.03 eV  ([1,3] hydrogen shift)

---

Reactions of C=NCC(C)(ON)C(N)=O
* C=NCC(C)(ON)C(=N)O, ΔE +0.58 ± 0.03 eV   barrier 2.05 ± 0.03 eV  ([1,3] hydrogen shift)
* C=NC[C@]1(C)ON[C@@]1(N)O, ΔE +0.92 ± 0.03 eV   barrier 2.41 ± 0.03 eV

---

Reactions of OC(Cl)CCc1ccc(Cl)cc1
* Cl.O=CCCc1ccc(Cl)cc1, ΔE +0.53 ± 0.04 eV   barrier 1.51 ± 0.04 eV  (loss of hydrogen chloride)
* ClC1=CC[C@]2(C=C1)CC[C@H](Cl)O2, ΔE +1.00 ± 0.04 eV   barrier 2.94 ± 0.04 eV
* CCc1ccc(Cl)cc1.O=CCl, ΔE +0.58 ± 0.04 eV   barrier 4.01 ± 0.04 eV

---

Reactions of C[C@H](O)[C@@H]1CC1=O
* C=CC(C)O.[C-]#[O+], ΔE -0.75 ± 0.01 eV   barrier 1.78 ± 0.01 eV  (retro-[2+1] cycloaddition)
* CC=O.OC1=CC1, ΔE +1.64 ± 0.01 eV   barrier 2.26 ± 0.01 eV  (loss of acetaldehyde)
* C[C@@H]1O[C@@]2(O)C[C@@H]12, ΔE +0.25 ± 0.01 eV   barrier 2.36 ± 0.01 eV
* CC=O.O=C1CC1, ΔE +0.67 ± 0.01 eV   barrier 3.71 ± 0.01 eV  (loss of acetaldehyde)
* C.O=CC1CC1=O, ΔE +0.48 ± 0.01 eV   barrier 3.86 ± 0.01 eV  (loss of methane)

---

Reactions of C=CCC([O-])CC(C)=O
* C=CCC(O)CC(=C)[O-], ΔE -0.36 ± 0.02 eV   barrier 0.37 ± 0.02 eV  ([1,5] hydrogen shift)
* C=C(C)[O-].C=CCC=O, ΔE +0.27 ± 0.02 eV   barrier 0.56 ± 0.02 eV  (dissociation)
* C=[C-]CC(O)CC(C)=O, ΔE +1.06 ± 0.02 eV   barrier 1.13 ± 0.02 eV  ([1,4] hydrogen shift)
* CC(=O)CC1C[CH-]CO1, ΔE +1.18 ± 0.02 eV   barrier 1.21 ± 0.02 eV  (ring closure (ring of 5))
* C=CCC(O)/C=C(\C)[O-], ΔE -0.07 ± 0.02 eV   barrier 1.24 ± 0.02 eV  ([1,3] hydrogen shift)
* C=CCC=C.CC(=O)[O-], ΔE -0.74 ± 0.02 eV   barrier 1.47 ± 0.02 eV
* C=C[CH-]C(O)CC(C)=O, ΔE +0.55 ± 0.02 eV   barrier 1.53 ± 0.02 eV  ([1,3] hydrogen shift)

---

Reactions of C=C(F)CS.CNC1[BH2-][NH2+]1
* CN([C@H]1[BH2-][NH2+]1)[C@@](C)(F)CS, ΔE -1.08 ± 0.03 eV   barrier 2.39 ± 0.03 eV  (addition)

---

Reactions of O=C=C1C=C2SN12
* [O+]#CC1=NC([S-])=C1, ΔE -1.07 ± 0.09 eV   barrier 0.13 ± 0.02 eV  (ring opening)
* O=C=C=CC1=NS1, ΔE -2.00 ± 0.02 eV   barrier 0.68 ± 0.09 eV  (ring opening)

---

Reactions of C=C(C)C([O-])CC(=C)C1CC1
* C=C([CH2-])C(O)CC(=C)C1CC1, ΔE +0.58 ± 0.02 eV   barrier 1.04 ± 0.02 eV  ([1,4] hydrogen shift)
* C=C(C)C1C[C-](C2CC2)CO1, ΔE +1.05 ± 0.02 eV   barrier 1.48 ± 0.02 eV  (ring closure (ring of 5))
* C=C(C)C(O)[CH-]C(=C)C1CC1, ΔE +0.42 ± 0.02 eV   barrier 1.51 ± 0.02 eV  ([1,3] hydrogen shift)
* C=C(C)[C@H]1CC(=C)[C@H](C[CH2-])O1, ΔE +1.14 ± 0.09 eV   barrier 1.70 ± 0.02 eV
* C=C(C)[C@H]1CC(=C)[C@@H](C[CH2-])O1, ΔE +1.12 ± 0.09 eV   barrier 1.71 ± 0.02 eV
* C=C([O-])C1CC1.C=CC(=C)C, ΔE +0.03 ± 0.02 eV   barrier 2.19 ± 0.03 eV
* C=[C-]C(CC(=C)C1CC1)OC, ΔE +1.96 ± 0.02 eV   barrier 3.86 ± 0.02 eV  ([1,3] shift of a group)
* C=[C-]CC(OC1CC1)C(=C)C, ΔE +1.90 ± 0.02 eV   barrier 4.01 ± 0.03 eV  ([1,4] shift of a group)

---

Reactions of NCCC1(O)COO1
* C=O.NCCC(=O)O, ΔE -2.92 ± 0.02 eV   barrier 1.21 ± 0.09 eV  (retro-[2+2] cycloaddition)
* NCCC(=O)COO, ΔE -0.36 ± 0.02 eV   barrier 1.79 ± 0.03 eV
* NC/C=C(\O)COO, ΔE -0.06 ± 0.02 eV   barrier 1.95 ± 0.02 eV
* NC/C=C(/O)COO, ΔE +0.20 ± 0.02 eV   barrier 2.65 ± 0.02 eV